Calculated reactions and barriers (gas phase, electronic energies; relative to separate molecules; ±0.8 kcal/mol)

COC(=O)/C=[CH:1]\S.C[S+](C)[CH2-:2]>>CO/C([O-])=C\[CH:1](S)[CH2:2][S+](C)C
formed C1–C2
barrier 17.8 kcal/mol; ΔE = -10.4 kcal/mol